Computed reactions, easiest found (gas phase, electronic energies; reactants and products apart)

# C=C(N)CSC.Cc1cc(S)co1

| product | reaction energy (kJ/mol) | barrier (kJ/mol) |
|---|---|---|
| CSC[C@H](N)C[C@H]1OC(C)=CC1=S | -87 ± 4 | 138 ± 4 |
| CS/C=C(\N)C[C@H]1C(S)=CO[C@@H]1C | -42 ± 4 | 184 ± 4 |

* * *

# C/C=C(/N)NCC

| product | reaction energy (kJ/mol) | barrier (kJ/mol) |
|---|---|---|
| C=C.CCC(=N)N | 44 ± 2 | 214 ± 2 |
| C/C=C(/[NH-])[NH2+]CC | 169 ± 2 | 220 ± 2 |
| C/C=C(/[NH3+])[N-]CC | 186 ± 2 | 220 ± 2 |
| CCNC(=N)CC | -46 ± 2 | 223 ± 2 |
| CC/N=C(\N)CC | -43 ± 2 | 232 ± 2 |
| C/[C-]=C(/[NH3+])NCC | 301 ± 2 | 320 ± 2 |
| C.C=N/C(N)=C\C | 82 ± 2 | 360 ± 9 |